Calculated reactions, lowest barriers found (electronic energies, gas phase; reactants and products apart; closed-shell steps only; ±0.7 kcal/mol)

C=C(N)C1NO1.CC(P)=S

| product | barrier (kcal/mol) | reaction energy (kcal/mol) | kind |
|---|---|---|---|
| CC(=P)S[C@](C)(N)[C@@H]1NO1 | 17.9 | -18.5 | addition |
| C=C(N)C(=N)OC(C)(P)S | 26.8 | -65.4 |  |
| C=C(P)SC[C@H](N)[C@H]1NO1 | 31.1 | -12.8 | addition |


C=N[C@](C)(CCl)[C@H](C)F

| product | barrier (kcal/mol) | reaction energy (kcal/mol) | kind |
|---|---|---|---|
| C/N=C(\C)CCl.C=CF | 62.5 | +26.0 |  |